Addition, calculated (gas phase, electronic energies; relative to separate molecules; closed-shell steps only)

barrier, reaction energy in kcal/mol
CC(C)(C)C1=CC(=O)OC1=O.CO>>CO[C@H]1C(=O)OC(=O)[C@@H]1C(C)(C)C  51.0 ± 0.5  -9.8 ± 0.5
C1=CCC=C1.CCC1=CC(=O)OC1=O>>CCC1=CC(=O)O[C@]1(O)[C@@H]1C=C=CC1  95.0 ± 0.7  59.7 ± 2.1
C#N.O=C1C=C(O)C(=O)O1>>N=COC1=C=C(O)C(=O)O1  63.4 ± 0.7  58.4 ± 0.7
Br.C=CC1=CC(=O)OC1=O>>C=CC1=CC(O)(Br)OC1=O  20.1 ± 0.7  0.4 ± 0.7
F.O=C1C=C(CCl)C(=O)O1>>O=C1CC(F)(CCl)C(=O)O1  53.7 ± 0.7  -7.2 ± 0.7
Cl.N#CC1=CC(=O)OC1=O>>N#CC1=CC(O)(Cl)OC1=O  26.1 ± 0.7  -0.1 ± 0.7
C=CO.C[Si](C)(C)C1=CC(=O)OC1=O>>C[Si](C)(C)C1(CC=O)CC(=O)OC1=O  22.9 ± 1.0  -30.2 ± 1.0
CS/C(C)=N\O.N#C/N=C/C=S>>CSC(C)(N=O)C(=N)/N=C/C=S  35.7 ± 0.9  0.1 ± 0.8
F.N#Cc1ccc(C2=CC(=O)OC2=O)cc1>>N#Cc1ccc(C2(F)CC(=O)OC2=O)cc1  53.7 ± 1.1  -2.1 ± 1.1
CC#CC1=CC(=O)OC1=O.CN>>CC#CC1(NC)C=C(O)OC1=O  67.0 ± 0.9  8.5 ± 0.9